Calculated reaction path (electronic energies, gas phase; ±0.03 eV)

CC(=O)C(C)(CN=N)ON → CC(=O)C1(C)CN=NO1.N (loss of ammonia)

Start (Å)
C -0.04 2.00 -1.44
C -0.63 1.31 -0.24
O -1.32 1.89 0.57
C -0.37 -0.19 -0.08
C -1.41 -0.95 -0.90
C -0.43 -0.56 1.39
N -0.12 -1.98 1.56
N 0.79 -2.28 2.34
O 0.88 -0.56 -0.66
N 1.95 0.09 0.04
H -0.60 2.91 -1.63
H -0.03 1.35 -2.31
H 0.99 2.27 -1.21
H -1.25 -2.02 -0.79
H -2.41 -0.70 -0.56
H -1.32 -0.69 -1.96
H -1.45 -0.40 1.75
H 0.25 0.06 1.98
H 1.20 -1.42 2.78
H 2.48 -0.68 0.45
H 2.53 0.45 -0.71

Saddle point (Å), 2.37 eV above the start
C 0.22 1.75 -1.59
C -0.55 1.27 -0.39
O -1.25 2.01 0.28
C -0.42 -0.23 -0.05
C -1.43 -0.99 -0.92
C -0.74 -0.40 1.44
N -0.41 -1.79 1.86
N 0.75 -2.12 1.84
O 0.82 -0.73 -0.39
N 2.21 -0.18 0.99
H -0.17 2.71 -1.90
H 0.19 1.03 -2.40
H 1.27 1.86 -1.31
H -1.39 -2.05 -0.66
H -2.43 -0.61 -0.75
H -1.17 -0.88 -1.97
H -1.79 -0.21 1.65
H -0.13 0.28 2.04
H 1.49 -1.25 1.53
H 2.78 -0.35 0.17
H 1.86 0.77 0.91

Product (Å), -1.35 eV from the start
C 0.77 1.04 -1.63
C -0.30 0.80 -0.61
O -0.87 1.70 -0.03
C -0.67 -0.65 -0.30
C -1.83 -1.09 -1.18
C -0.91 -0.86 1.19
N 0.31 -1.53 1.65
N 1.02 -1.87 0.71
O 0.46 -1.50 -0.55
N 2.00 1.52 2.19
H 0.80 2.09 -1.89
H 0.61 0.43 -2.52
H 1.73 0.74 -1.22
H -2.05 -2.13 -0.98
H -2.71 -0.48 -0.96
H -1.58 -0.98 -2.23
H -1.75 -1.52 1.41
H -1.05 0.08 1.73
H 1.70 0.56 2.30
H 2.76 1.52 1.52
H 1.23 2.03 1.76

Bond lengths, start to saddle to product (Å; atoms in order): N8-H19 1.04, 1.18, 2.99; O9-N10 1.44, 2.03, 4.36; N8-O9 3.46, 2.62, 1.43; N10-H19 3.22, 1.40, 1.01


CC(=O)OC(O)C[N+](=O)[O-] → C=[N+]([O-])O.CC(=O)OC=O

Start (Å)
C -2.37 -0.08 1.86
C -1.35 -0.54 0.87
O -1.47 -1.46 0.09
O -0.23 0.22 0.93
C 0.87 -0.20 0.10
C 0.61 0.37 -1.29
O 2.03 0.26 0.67
N 1.80 0.10 -2.14
O 1.99 -1.07 -2.45
O 2.50 1.04 -2.45
H -1.95 -0.15 2.86
H -3.25 -0.70 1.77
H -2.61 0.96 1.68
H 0.92 -1.28 0.07
H -0.24 -0.12 -1.74
H 0.49 1.45 -1.25
H 2.06 1.22 0.64

Saddle point (Å), 1.66 eV above the start
C -2.32 0.16 1.96
C -1.31 -0.42 1.02
O -1.47 -1.39 0.32
O -0.16 0.30 1.05
C 0.95 -0.23 0.36
C 0.42 0.14 -1.49
O 2.03 0.37 0.56
N 1.62 0.02 -2.10
O 1.98 -0.92 -2.78
O 2.52 0.94 -1.75
H -1.93 0.12 2.98
H -3.24 -0.40 1.89
H -2.48 1.21 1.72
H 0.89 -1.32 0.28
H -0.31 -0.60 -1.79
H 0.12 1.17 -1.33
H 2.47 0.88 -0.69

Product (Å), 0.58 eV from the start
C -1.05 -1.28 3.72
C -0.75 -1.22 2.26
O -1.07 -2.00 1.41
O -0.01 -0.07 1.99
C 0.29 0.20 0.69
C 0.60 1.08 -4.23
O 0.98 1.15 0.44
N 0.58 0.90 -2.95
O -0.06 0.05 -2.30
O 1.37 1.77 -2.22
H -0.11 -1.26 4.27
H -1.60 -2.19 3.93
H -1.62 -0.41 4.01
H -0.14 -0.48 -0.05
H -0.00 0.42 -4.83
H 1.22 1.87 -4.61
H 1.21 1.49 -1.30

Changing bonds at start, saddle and product (Å; atoms numbered as listed): C5-C6 1.52, 1.96, 5.01; O7-H17 0.96, 1.42, 1.78; O10-H17 3.13, 1.06, 0.98